Calculated relative energies of isomers, eV (gas phase, electronic energies; best shapes found; from a machine-learned potential, ±0.03 eV)

| isomer | energy |
|---|---|
| C=C=CCCN(N)C(C)=O | 0.00 |
| C=C=C1CCN(N)C1(C)O | 0.24 |
| C=C=C(CCNN)C(C)=O | 0.44 |

---

| isomer | energy |
|---|---|
| CC1=C(Cl)C(O)C(=O)C1 | 0.00 |
| C=C(C)/C(Cl)=C(\O)C=O | 0.68 |
| C=C(C)[C@@]1(Cl)C(=O)[C@H]1O | 2.16 |

---

| isomer | energy |
|---|---|
| C=C/C(C(C)=O)=C(Cl)/N=B/C | 0.00 |
| C#CC1=C(Cl)NB(C)C1(C)O | 0.25 |
| CB1N=C(Cl)C2=CCOC12C | 0.29 |
| CC#C/C(Cl)=N\B(C)C(C)=O | 0.70 |
| C=C=C1C(Cl)=NB(C)C1(C)O | 0.73 |

---

| isomer | energy |
|---|---|
| C=c1cnc(=C=C=O)o1 | 0.00 |
| C=C(C=O)N=C=C=C=O | 0.15 |
| O=C=C=C=NC1CC1=O | 1.41 |
| N#CC(=C=O)OC1=CC1 | 2.34 |